Calculated reaction path (gas phase, electronic energies; from a machine-learned potential, ±2 kJ/mol)

NC1=COC1=C=C[SiH3] → NC(=C=C=C[SiH3])C=O (ring opening)

15
reactant, positions in Å
N -1.67 -2.14 -0.93
C -1.76 -0.77 -0.66
C -2.75 0.13 -0.52
O -1.93 1.25 -0.28
C -0.83 0.36 -0.41
C 0.44 0.65 -0.34
C 1.73 0.87 -0.20
Si 2.55 0.74 1.47
H -1.19 -2.32 -1.80
H -1.20 -2.64 -0.19
H -3.82 0.20 -0.54
H 2.30 1.15 -1.07
H 1.53 0.41 2.48
H 3.21 2.01 1.80
H 3.58 -0.32 1.43

15
transition state, 97 kJ/mol above the reactant
N -1.72 -2.11 -1.40
C -1.64 -0.81 -0.87
C -2.56 0.05 -0.32
O -1.92 1.18 -0.13
C -0.51 0.01 -0.65
C 0.71 0.30 -0.39
C 1.93 0.67 -0.02
Si 2.33 1.02 1.77
H -2.01 -2.12 -2.37
H -0.87 -2.63 -1.30
H -3.58 -0.09 0.01
H 2.69 0.78 -0.78
H 1.12 0.78 2.58
H 2.79 2.41 1.91
H 3.42 0.12 2.21

15
product, -107 kJ/mol relative to the reactant
N -1.83 -1.75 -1.76
C -1.43 -0.82 -0.81
C -2.54 -0.22 -0.02
O -2.40 0.59 0.86
C -0.17 -0.52 -0.53
C 0.99 -0.17 -0.18
C 2.20 0.22 0.22
Si 2.39 1.40 1.64
H -2.74 -1.57 -2.18
H -1.13 -1.99 -2.44
H -3.55 -0.58 -0.31
H 3.06 -0.16 -0.31
H 1.05 1.70 2.19
H 3.04 2.64 1.18
H 3.24 0.80 2.68

Changing bonds at start, saddle and product (Å; atoms numbered as listed): O4–C5 1.43, 1.91, 2.85


CC(CF)(NO)SP → CC(CF)([NH2+][O-])SP ([1,2] hydrogen shift)

17
reactant, positions in Å
C -1.21 0.31 0.32
C 0.29 0.10 0.19
C 0.54 -1.29 -0.38
F 1.88 -1.58 -0.42
N 1.01 0.25 1.46
O 0.49 -0.71 2.39
S 1.15 1.38 -0.82
P -0.02 1.76 -2.51
H -1.42 1.35 0.59
H -1.74 0.08 -0.60
H -1.58 -0.33 1.11
H 0.05 -2.03 0.26
H 0.14 -1.34 -1.39
H 0.74 1.15 1.85
H 1.28 -1.21 2.62
H -1.29 1.98 -1.92
H -0.32 0.44 -2.91

17
transition state, 199 kJ/mol above the reactant
C -1.24 0.44 0.43
C 0.23 0.11 0.23
C 0.36 -1.29 -0.34
F 1.69 -1.66 -0.42
N 0.91 0.16 1.53
O 0.35 -0.87 2.49
S 1.16 1.36 -0.74
P 0.20 1.57 -2.59
H -1.36 1.50 0.67
H -1.82 0.22 -0.47
H -1.62 -0.17 1.25
H -0.14 -1.99 0.33
H -0.07 -1.32 -1.33
H 0.87 1.06 1.97
H 1.51 -0.68 1.99
H -1.15 1.65 -2.17
H 0.10 0.22 -2.98

17
product, 73 kJ/mol relative to the reactant
C -1.27 0.44 0.42
C 0.18 0.06 0.26
C 0.32 -1.35 -0.28
F 1.65 -1.71 -0.33
N 0.83 0.05 1.62
O 0.22 -0.79 2.50
S 1.19 1.28 -0.68
P 0.29 1.53 -2.56
H -1.36 1.49 0.68
H -1.82 0.26 -0.49
H -1.68 -0.17 1.23
H -0.19 -2.03 0.41
H -0.10 -1.42 -1.28
H 0.83 1.02 1.96
H 1.82 -0.21 1.48
H -1.06 1.68 -2.17
H 0.14 0.17 -2.93

Changing bonds at start, saddle and product (Å; atoms numbered as listed): O6–H15 0.96, 1.28, 1.98; N5–H15 1.89, 1.13, 1.03